Computed reactions, easiest found (electronic energies, gas phase; products apart)

reaction, barrier, reaction energy (kcal/mol)
CCC(N)(ON)OC(=N)N>>CCC(=N)ON.NC(N)=O,21.2 ± 0.7,-8.5 ± 0.7
CCC(N)(ON)OC(=N)N>>CCC(=N)OC(=N)N.NO,53.7 ± 0.7,14.9 ± 0.7
CCC(N)(ON)OC(=N)N>>CCC(N)(ON)OC#N.N,66.0 ± 0.7,23.9 ± 0.7
CCC(N)(ON)OC(=N)N>>CCC(N)=O.NNC(N)=O,72.9 ± 2.1,-37.0 ± 0.7